Isomers by computed energy, kcal/mol (gas phase, no zero-point energy; best shapes found; ±0.5 kcal/mol)

CCC(O)(SS)SCl < CCSC(O)(Cl)SS < CCSC(O)(S)SCl
0, 1, 8

CCC(C)C1=C(C)C=PC1 < C=C1CP2C[C@@]12[C@H](C)CC < C=C(C)[C@]1([C@H](C)CC)C=P1
0, 22, 42

SC1CCSCO1 < SCC1CSCO1 < CCSCOC=S < OCSCCC=S < OCSC/C=C/S < C=CC(S)OCS
0, 2, 9, 12, 13, 19

CC1(C)SCC1=S < C=C(C)C(=S)CS < CC1=C(CS)SC1 < C=C(C)C1(S)CS1
0, 4, 7, 8

CCCC1CCC1=O < CCCCCC=C=O < CCCC1(C=O)CC1 < CCC[C@@H]1C[C@@H]1C=O < CCCC1=C(O)CC1
0, 3, 6, 7, 13

C=C(C)C(F)OC ≈ C=CCC(F)OC < CC/C=C(\F)OC < COC(F)C1CC1 < CO/C=C\CCF < CO[C@@H]1CC[C@H]1F
0, 0, 4, 6, 8, 9